Lowest calculated barriers found (electronic energies, gas phase; products apart; closed-shell steps only)

From N#CC1CCOP1

| product | barrier (kcal/mol) | reaction energy (kcal/mol) | kind |
|---|---|---|---|
| C1=CCCOPN=1 | 63 ± 1 | 30 ± 1 | [1,3] shift of a group |
| C=CC(C#N)PO | 77 ± 1 | 10 ± 1 |  |
| C=COPC=C=N | 86 ± 1 | 38 ± 1 |  |

From CC#CC(=S)C(O)CC

| product | barrier (kcal/mol) | reaction energy (kcal/mol) | kind |
|---|---|---|---|
| C/C=C/O.CC=C=C=S | 61 ± 1 | 29 ± 1 |  |
| CC=C=C1SC1(O)CC | 74 ± 2 | 9 ± 1 |  |
| CC#CC(=S)/C=C/C.O | 74 ± 1 | 11 ± 1 | loss of water |
| CC[C@@H]1O[C@@H](C)C2=C1S2 | 80 ± 1 | 37 ± 1 |  |
| C[C@H]1[C@H](C)C2=C(S2)[C@@H]1O | 81 ± 1 | 30 ± 1 |  |
| CCC1OC(C)=CC1=S | 83 ± 1 | -36 ± 1 |  |
| CC#CC=S.CCC=O | 84 ± 2 | 20 ± 1 |  |
| CC.CC#CC(=S)C=O | 95 ± 1 | 19 ± 1 | loss of ethane |